Lowest calculated barriers found (gas phase, electronic energies; reactants and products apart; closed-shell steps only)

**O=c1ccos1**
1. O=C/C=C1/OS1; barrier 45.1 ± 0.4 kcal/mol, ΔE = 44.0 ± 0.4 kcal/mol
2. OC1=C=COS1; barrier 74.3 ± 0.4 kcal/mol, ΔE = 48.3 ± 0.4 kcal/mol

**CCCC(=CCl)CCC**
1. C=C.C=C(CCl)CCC; barrier 61.8 ± 0.6 kcal/mol, ΔE = 27.3 ± 0.6 kcal/mol
2. CCC[C@]1(CCl)C[C@H]1C; barrier 78.3 ± 2.1 kcal/mol, ΔE = 6.2 ± 0.6 kcal/mol
3. CCC[C@]1(CCl)C[C@@H]1C; barrier 78.5 ± 2.1 kcal/mol, ΔE = 5.6 ± 0.6 kcal/mol

**C#CC(=O)C=O.C#CC(C)C=C**
1. C#CC(=O)C(O)C=C=C(C)C=C; barrier 19.5 ± 0.5 kcal/mol, ΔE = -29.1 ± 0.5 kcal/mol
2. C#CC(=O)COC/C=C(/C)C#C; barrier 34.2 ± 0.5 kcal/mol, ΔE = -14.0 ± 0.5 kcal/mol